Computed reactions and barriers (electronic energies, gas phase; reactants and products apart; from a machine-learned potential, ±3 kJ/mol)

O=CC[C:1](=O)[O:2]P(O)(O)=[O:3].[SH2:4]>>O=CC[C:1](=O)[SH:4].OP(O)(=[O:2])[OH:3]
broken C1-O2, S4-H5; formed C1-S4, O3-H5
ΔE 10 kJ/mol   barrier 89 kJ/mol

O=C(C[CH:3]=[O:4])OP(O)(=[O:1])[OH:2].[SH2:5]>>O=C1C[CH:3]([OH:4])[O:1]P(O)(=[O:2])O1.[SH2:5]
broken O2-H6, S5-H7; formed O1-C3, O4-H7, H6-S5
ΔE -1 kJ/mol   barrier 97 kJ/mol

* * *

COCC[C:1](=O)[O:2]P(O)(O)=[O:3].[SH2:4]>>COCC[C:1](=O)[SH:4].OP(O)(=[O:2])[OH:3]
broken C1-O2, S4-H5; formed C1-S4, O3-H5
ΔE 8 kJ/mol   barrier 93 kJ/mol

* * *

CC(=O)O[P:1](O)(O)=[O:2].N[OH:3]>>CC(=O)O[P:1](O)(O)([OH:2])[O:3]N
broken O3-H4; formed P1-O3, O2-H4
ΔE -23 kJ/mol   barrier 104 kJ/mol

CC(=O)O[P:1](O)(O)=[O:2].O[NH2:3]>>CC(=O)O[P:1](O)(O)([OH:2])[NH:3]O
broken N3-H4; formed P1-N3, O2-H4
ΔE 81 kJ/mol   barrier 141 kJ/mol

* * *

O=C(CC(F)F)O[P:1](O)(O)=[O:2].c1c[nH:3]cn1>>O=C(CC(F)F)O[P:1](O)(O)([OH:2])[n:3]1ccnc1
broken N3-H4; formed P1-N3, O2-H4
ΔE 42 kJ/mol   barrier 152 kJ/mol